Computed reactions, easiest found (gas phase, electronic energies; products apart; closed-shell steps only; machine-learned potential)

CN[C@H]1CC[C@@]1(Cl)CO

| product | barrier (kcal/mol) | reaction energy (kcal/mol) |
|---|---|---|
| CNC1=C(CO)CC1.Cl | 61 ± 1 | 22 ± 1 |
| C/N=C/CCC(Cl)CO | 64 ± 1 | -7 ± 1 |
| CNC1CC=C1CO.Cl | 64 ± 1 | 30 ± 1 |
| CN[C@H]1CC[C@](O)(Cl)C1 | 90 ± 2 | -19 ± 1 |
| C=O.CN[C@H]1CC[C@@H]1Cl | 99 ± 1 | 24 ± 1 |

C[C@H]1CN=C(Cl)[C@@]1(C)CO

| product | barrier (kcal/mol) | reaction energy (kcal/mol) |
|---|---|---|
| C=O.CC1=C(Cl)NCC1C | 46 ± 1 | 28 ± 1 |
| C[C@H]1CN[C@@]2(Cl)OC[C@@]12C | 67 ± 1 | 9 ± 1 |
| C=C1C(Cl)=NCC1C.CO | 78 ± 2 | 26 ± 1 |
| C.CC1C=NC(Cl)=C1CO | 85 ± 1 | 22 ± 1 |
| C=O.C[C@H]1CN=C(Cl)[C@@H]1C | 96 ± 1 | 21 ± 1 |

CC1(C)N=CNC1SS

| product | barrier (kcal/mol) | reaction energy (kcal/mol) |
|---|---|---|
| CC1(C)N[C@H]2N[C@@H]1SS2 | 24 ± 1 | 2 ± 1 |
| CC1(C)C=NC=N1.SS | 42 ± 1 | 22 ± 1 |
| CC1(C)C2NCN1SS2 | 54 ± 2 | 15 ± 1 |
| CC1(C)N=C[NH+]([S-])C1S | 64 ± 2 | 34 ± 1 |
| C=C(C)C(NC=N)SS | 74 ± 1 | 15 ± 1 |
| C.CC1=NC=NC1SS | 83 ± 1 | 15 ± 1 |

C=NC1(CC)CCOC1(C)C

| product | barrier (kcal/mol) | reaction energy (kcal/mol) |
|---|---|---|
| C/N=C1\CCOC1(C)C.C=C | 58 ± 1 | 21 ± 1 |
| C=C(C)OCC/C(CC)=N/C | 61 ± 1 | 11 ± 1 |
| CCC1=NCC(C)(C)OCC1 | 73 ± 2 | -6 ± 1 |

CN/C=C(/NS)C(O)CO

| product | barrier (kcal/mol) | reaction energy (kcal/mol) |
|---|---|---|
| C=O.CNC/C(=C/O)NS | 49 ± 1 | 21 ± 1 |
| CNC/C(=[NH+]\S)C([O-])CO | 56 ± 1 | 40 ± 1 |
| CNC/C(=N/S)C(O)CO | 64 ± 1 | -3 ± 1 |
| C/N=C/C(=C/O)NS.CO | 66 ± 1 | 20 ± 1 |
| C=C(O)/C(=C\NC)NS.O | 78 ± 1 | 6 ± 1 |
| CN/C=C/NS.O=CCO | 102 ± 1 | 20 ± 1 |

C=CNC(N)CC

| product | barrier (kcal/mol) | reaction energy (kcal/mol) |
|---|---|---|
| CC=N.CCC=N | 45 ± 1 | 13 ± 1 |
| C=C/N=C/CC.N | 49 ± 1 | 12 ± 1 |
| C=C[N-]C([NH3+])CC | 50 ± 1 | 44 ± 1 |
| C/C=C\N.CC=N | 54 ± 1 | 15 ± 1 |
| C=CN.CCC=N | 61 ± 1 | 16 ± 1 |
| C/C=N/C(N)CC | 64 ± 1 | -6 ± 1 |
| CC[C@@H]1N[C@@H](C)N1 | 78 ± 1 | 9 ± 1 |

N=NSC#CC1CCC1

| product | barrier (kcal/mol) | reaction energy (kcal/mol) |
|---|---|---|
| N#N.S=C=CC1CCC1 | 60 ± 1 | -69 ± 1 |

CC1C=[N+]([BH2-]C(=N)C(C)C)C=N1

| product | barrier (kcal/mol) | reaction energy (kcal/mol) |
|---|---|---|
| CC1CN(BC(=N)C(C)C)C=N1 | 32 ± 1 | -24 ± 1 |

C#COCS/N=C(\C)O

| product | barrier (kcal/mol) | reaction energy (kcal/mol) |
|---|---|---|
| C#COCSNC(C)=O | 33 ± 1 | -9 ± 1 |
| C.C#COCSN=C=O | 87 ± 1 | 10 ± 1 |

C=C/C(=C/C)C(C)(O)S

| product | barrier (kcal/mol) | reaction energy (kcal/mol) |
|---|---|---|
| C=C/C(=C/C)C(C)=S.O | 39 ± 1 | 6 ± 1 |
| C=C/C=C/C.CC(O)=S | 72 ± 1 | 2 ± 1 |
| C.C=C/C(=C/C)C(O)=S | 75 ± 1 | 2 ± 1 |

CN(C)[SiH2][C@H]1OC(=O)[C@@H]1Br

| product | barrier (kcal/mol) | reaction energy (kcal/mol) |
|---|---|---|
| CN(C)[SiH2]/C=C/Br.O=C=O | 37 ± 1 | -19 ± 1 |
| CN(C)[SiH2]C(O)C(Br)=C=O | 80 ± 1 | 20 ± 1 |

N[C@H]1[C@H]2C[C@@]12C=O

| product | barrier (kcal/mol) | reaction energy (kcal/mol) |
|---|---|---|
| [NH2+]=CC1C/C1=C/[O-] | 31 ± 1 | 27 ± 1 |
| N=CC1(C=O)CC1 | 36 ± 1 | -22 ± 1 |